Calculated barriers (gas phase, no zero-point energy; relative to separate molecules; machine-learned potential)

Start: C=P.[SiH3]C1CS1

| product | barrier (kcal/mol) | kind |
|---|---|---|
| C=[PH]1SCC1[SiH3] | 41.6 ± 2.0 |  |
| C=P[SiH2]C1CS1.[H][H] | 49.5 ± 0.4 |  |
| PC[SiH2]C1CS1 | 53.6 ± 0.5 | addition |


Start: O=[O+][O-].SC1CS1

| product | barrier (kcal/mol) | kind |
|---|---|---|
| O=[S+]C1CS1.[O-]O | 10.7 ± 0.5 |  |
| SC1=[S+]C1.[O-]OO | 20.8 ± 2.1 | hydrogen transfer between molecules |


Start: COCC1CS1.Cl

| product | barrier (kcal/mol) | kind |
|---|---|---|
| COCC(Cl)CS | 34.6 ± 0.5 |  |
| C=CCSCl.CO | 37.4 ± 0.5 |  |
| CCl.OCC1CS1 | 57.1 ± 0.5 |  |


Start: C=CC(=C)C.CC(=O)CC1CS1

| product | barrier (kcal/mol) | kind |
|---|---|---|
| CC1=CCO[C@@](C)(C[C@H]2CS2)C1 | 32.5 ± 0.8 | [4+2] cycloaddition |
| CC(=O)[C@@H](CC=C(C)C)[C@@H]1CS1 | 45.0 ± 2.2 | addition |